Loss of hydrogen cyanide, calculated (electronic energies, gas phase; products apart; closed-shell steps only; ±0.6 kcal/mol)

reaction energy, barrier in kcal/mol
C=NC(C)(C)C=C=C(C)F → C#N.CC(C)=C/C=C(\C)F: -17, 36
N=CCCBr → C#N.CCBr: 8, 103
C=CN(CC)N=C → C#N.C/C=N/CC: -18, 37
CCOC(=O)C#CC=N → C#CC(=O)OCC.C#N: 10, 97